Loss of carbon dioxide, calculated barrier and reaction energy (gas phase, no zero-point energy; reactants and products apart; closed-shell steps only; from a machine-learned potential, ±0.6 kcal/mol)

barrier, reaction energy in kcal/mol
CC(Cl)(CCCN)C(=O)O → CC(Cl)CCCN.O=C=O: 78.2, -7.4
O=C=NCB(O)O.O=[N+]([O-])O → N=CB(O)O.O=C=O.O=NO: 70.8, -34.9
O=C=NCCC(=O)O → CCN=C=O.O=C=O: 78.0, -5.1
CC(C)C(=O)OC(=O)N=N → CC(C)C(=O)N=N.O=C=O: 77.9, -13.3
O=C=NCC(=O)O → CN=C=O.O=C=O: 78.9, -5.6
C#C[C@@H](OC=O)O[C@H](C)O → C=C=COC(C)O.O=C=O: 45.7, -19.4
CS(=O)CN=C=O → CSC=N.O=C=O: 80.0, -28.9